Calculated reactions, lowest barriers found (gas phase, no zero-point energy; reactants and products apart; from a machine-learned potential)

product, reaction energy, barrier (kJ/mol)

From O=C=C=C(C=S)N=O
O=C=C1C(=S)/C1=N\O	-12 ± 9	151 ± 9
O=NC(=C=C[O-])C#[S+]	156 ± 3	219 ± 3
O=NC(=C=[SH+])C#C[O-]	171 ± 9	313 ± 9

---

From C=C(C#CBr)[C@@H]1C[C@@H]1S
C/C(C#CBr)=C\CC=S	-36 ± 3	90 ± 3
C=C1/C(=C\Br)S[C@H]2C[C@@H]12	-158 ± 3	171 ± 9

---

From C=NC(C)C(C)(C)C1=CCC1
C=CC(=C)C(C)(C)C(C)N=C	-20 ± 3	156 ± 3
C/C=N\CC1CCC1=C(C)C	-22 ± 3	176 ± 3

---

From O=C1[BH2-][OH+]C1
[O+]#C[BH2-]CO	-68 ± 1	81 ± 1
O=C1BOC1.[H][H]	3 ± 2	150 ± 2
BO.C=C=O	-97 ± 2	159 ± 2
OBC1CO1	-138 ± 1	163 ± 2
OCC1BO1	-71 ± 2	183 ± 1
BOCC=O	-132 ± 2	220 ± 1

---

From CO[C@@H](C)C(=N)[C@H]1CN1
C=[NH+][CH-]C(=N)C(C)OC	52 ± 3	194 ± 3
COC(C)/C(N)=C/C=N	-87 ± 3	294 ± 9

---

From C=C=C(Cl)OOC(O)OCC
C=CC(=O)Cl.CCOC(=O)O	-468 ± 3	53 ± 3
C=C(OC(O)OCC)C(=O)Cl	-387 ± 3	57 ± 9

---

From C/C(=C\F)CCl.N=COC(=O)Cl
C/C(=C\Cl)[C@@H](F)[C@H](N)OC(=O)Cl	-100 ± 4	161 ± 4
C=C(CCl)[C@@H](F)[C@](O)(Cl)OC=N	-30 ± 4	172 ± 4
C[C@@](Cl)(CCl)[C@@H](F)C(=O)OC=N	-97 ± 4	183 ± 4
C[C@@](CCl)(OC(=O)Cl)[C@H](F)C=N	-85 ± 4	194 ± 4
C[C@@](CCl)(NC=O)[C@H](F)C(=O)Cl	-146 ± 4	203 ± 4

---

From CCOC(C)(O)CN=O
C=NO.CCOC(C)=O	-76 ± 3	90 ± 3
CC(=O)CN=O.CCO	48 ± 3	191 ± 3
CC(=O)/C=N\O.CCO	-22 ± 3	198 ± 3
C/C(O)=C\N=O.CCO	45 ± 3	224 ± 3
CCOC(C)(O)/C=N/O	-73 ± 3	259 ± 3